[R]CC(O)(C#N)CCl: calculated barriers against R (gas phase, electronic energies; closed-shell steps only; lowest routes found; ±0.7 kcal/mol)

R = 4-pyridyl: N#CC(O)(CCl)Cc1ccncc1 → Cc1ccncc1.N#CC(=O)CCl

barrier, kcal/mol
N#CC(O)(CCl)Cc1ccncc1 → Cc1ccncc1.N#CC(=O)CCl: 93.2
N#CC(O)(CCl)CC1CC1 → CC1CC1.N#CC(=O)CCl: 93.4
N#CC(O)(CN)CCl → CN.N#CC(=O)CCl: 94.6
Cc1ccc(CC(O)(C#N)CCl)cc1 → Cc1ccc(C)cc1.N#CC(=O)CCl: 94.6
COCC(O)(C#N)CCl → COC.N#CC(=O)CCl: 97.8
N#CC(O)(CCl)CCC(=O)O → CCC(=O)O.N#CC(=O)CCl: 100.2